Isomers, calculated energies in kcal/mol (electronic energies, gas phase; best shapes found; from a machine-learned potential)

C[N+](/N=C(/N)[O-])=C(\N)O < CO/C(N)=N\N=C(\N)O < CO/C(N)=[NH+]\N=C(\N)[O-]
0.0, 7.7 ± 0.6, 14.0 ± 0.6

---

O=Nc1[nH][nH]/c(=N\O)c1S < O=NC1NN/C(=N/O)C1=S < N=CC(S)(N=O)C(=N)N=O < O=NC1=C(S)C(N=O)NN1 < O=N[C@H]1N=[NH+]/C(=N\[O-])[C@H]1S
0.0, 17.2 ± 0.8, 21.3 ± 0.7, 29.4 ± 0.7, 38.0 ± 2.1

---

C[C@H]1[C@@H]([SiH3])CCC[C@@H]1Cl < C/C=C(\Cl)CCCC[SiH3] < C=CC(Cl)CCCC[SiH3] < C=CC([SiH3])CCCCCl
0.0, 17.9 ± 0.6, 22.2 ± 0.6, 23.0 ± 0.6

---

C/N=[NH+]\P([O-])CN < C/N=[NH+]/P([O-])CN < CN1NP(CN)O1
0.0, 2.4 ± 0.5, 29.6 ± 0.5

---

O=C(O)C[OH2+] < O=C([OH2+])CO < OC(O)=C[OH2+]
0.0, 13.1 ± 0.2, 27.2 ± 0.2

---

CCC(OC(C)=O)OC(F)(F)F < CC(=O)OC(C)COC(F)(F)F < C=C(O)OC(C)COC(F)(F)F
0.0, 2.9 ± 0.8, 31.6 ± 0.8

---

CC(=O)OCC(C)CCl < C[C@H]1CO[C@](C)(O)[C@@H]1Cl < CC(=O)[C@H](Cl)[C@@H](C)CO
0.0, 7.7 ± 0.6, 13.3 ± 0.6

---

CC(C[N+](=O)[O-])OC(=O)CB(O)O < CC(CON=O)OC(=O)CB(O)O < CC(/C=[N+](\[O-])O)OC(=O)CB(O)O
0.0, 2.7 ± 0.9, 13.7 ± 0.9

---

Cc1cc(N)c(N(C)C)s1 < CC#CC(N)C(=S)N(C)C < CC1=C=CC(N)(N(C)C)S1 < C=C=[C-]C([NH3+])C(=S)N(C)C
0.0, 35.2 ± 0.7, 74.1 ± 0.7, 82.2 ± 0.7

---

CC(=O)OC(C)CCC#N < CC(=O)OC1CCC(=N)C1 < CC(=O)OC(C)CC=C=N < C=C(O)OC(C)CCC#N
0.0, 3.0 ± 0.7, 27.4 ± 0.7, 29.1 ± 0.7